Isomers, calculated energies in eV (gas phase, no zero-point energy; best shapes found; from a machine-learned potential)

CC(C)[C@@H]1C[C@](C)(Cl)C1=O < C[C@H](Cl)C[C@@H]1C(=O)C1(C)C < CC1(C)[C@@H]2C[C@](C)(Cl)[C@@]21O
0.00, 0.85 ± 0.03, 0.90 ± 0.03

---

C=CC(=C)NC(C)=O < CC1=NC(CO)=CC1 < CC12CC=C(CO1)N2
0.00, 0.16 ± 0.03, 2.71 ± 0.03

---

N#CC(O)(F)C=N < N#C[C@@]1(F)O[C@@H]1N < N=CC1(O)N=C1F < N=CN=C=C(O)F
0.00, 0.59 ± 0.02, 1.46 ± 0.02, 1.68 ± 0.02

---

C=C1CC(Cl)=CB1C < C=C1BCC=C(Cl)C1 < ClC1=CCB[C@@H]2C[C@H]12 < C[C@@]12BC[C@@H]1C(Cl)=C2 < BC/C=C(/Cl)C=C=C < Cl[C@@]12C[C@@]13BC[C@@H]2C3
0.00, 0.63 ± 0.02, 0.80 ± 0.03, 2.17 ± 0.02, 2.49 ± 0.03, 2.85 ± 0.02

---

C=C(CC(N)=O)SCl < N=C(O)CC(=S)CCl < C=C(CC(=N)O)SCl
0.00, 0.34 ± 0.02, 0.53 ± 0.02

---

C#CC1=C(CC)C1 < CC#CCC1=CC1 ≈ C=C=C1CC12CC2 < C=C=CCC1=CC1
0.00, 0.13 ± 0.01, 0.13 ± 0.01, 0.24 ± 0.01

---

C/C(Br)=C\C(=N)C(C)O < C[C@H]1O[C@]12C[C@](C)(Br)N2 < C[C@@H](O)C1=C[C@](C)(Br)N1
0.00, 0.73 ± 0.03, 0.75 ± 0.03

---

COc1coc(Cl)c1 < COC(=C=CCl)C=O < Cl[C@@H]1C=C2OC[C@H]2O1
0.00, 1.12 ± 0.02, 1.28 ± 0.02

---

N[C@]12CCO[C@H]1CCC[C@@H]2S < C/C=C/[C@](N)(CC=O)[C@H](C)S < C=C[C@@H]1OCC[C@]1(N)[C@H](C)S < C/C=C\[C@](N)(CC=O)[C@H](C)S < C=C[C@H](O)[C@](N)(C=C)[C@H](C)S < C=C=C[C@](N)(CCO)[C@H](C)S
0.00, 0.93 ± 0.03, 1.00 ± 0.03, 1.06 ± 0.03, 1.45 ± 0.03, 1.99 ± 0.03

---

O=C1CC(O)=C(F)C(F)(Cl)N1 < OC1=NC(Cl)=C(F)C(O)(F)C1 < OC1=NC(F)(Cl)C(F)=C(O)C1 < OC1=C(F)C(F)=NC(O)(Cl)C1 < OC1=N[C@@](F)(Cl)[C@]2(F)[C@H]1[C@@H]2O
0.00, 0.34 ± 0.03, 0.35 ± 0.03, 0.51 ± 0.03, 1.21 ± 0.03